Calculated reactions, lowest barriers found (electronic energies, gas phase; closed-shell steps only)

reaction, barrier, reaction energy (kcal/mol)
C[C@@H]1N2CC[C@@]1(ON)C2 >> CCC1(ON)C=NCC1  59.3 ± 2.1  -24.3 ± 0.6